Calculated reaction energies (gas phase, no zero-point energy; reactants and products apart; closed-shell steps only)

reaction, reaction energy (kJ/mol)
CCNC1(C(C)(C)CC)CC1 >> C.C=NC1(C(C)(C)CC)CC1  +65 ± 3
C1=C(C2CO2)OCC1 >> CC(=O)C1=CCCO1  -122 ± 1
C1=C(C2CO2)OCC1 >> C/C=C\C(=O)C1CO1  -15 ± 1
C1=C(C2CO2)OCC1 >> OC/C=C1/C=CCO1  -70 ± 1
C1=C(C2CO2)OCC1 >> OC/C=C1\C=CCO1  -67 ± 1
C1=C(C2CO2)OCC1 >> CO/C=C1\C=CCO1  -14 ± 1
C=CC(N)(CN)C(C)(C)P >> CC(C)(P)[C@@H]1C[C@@]1(N)CN  +23 ± 3
C=CC(N)(CN)C(C)(C)P >> C.C=CC(N)(CN)C(C)=P  +72 ± 3
C=CC(N)(CN)C(C)(C)P >> C=C.CC(C)(P)C(=N)CN  +68 ± 3
C=CC(N)(CN)C(C)(C)P >> C=CC(N)C(C)(C)P.C=N  +100 ± 3
C=CC(N)(CN)C(C)(C)P >> C=CC(=N)CN.CC(C)P  +62 ± 3
CCCNC1CSC1=C=S >> CCC/[NH+]=C/CSC#C[S-]  +50 ± 3
CCCNC1CSC1=C=S >> C[C@@H]1CN[C@@H]2CS[C@]12C=S  -98 ± 3
CCCNC1CSC1=C=S >> CCCNC1=C(C=S)SC1  -82 ± 3
CC(C)(C#CN)/C=N/CN >> CC(C)(C#C[NH-])/C=[NH+]/CN  +149 ± 3
CC(C)(C#CN)/C=N/CN >> CC1(C)/C(=C\N)C1/N=C\N  -38 ± 3
CC(C)(C#CN)/C=N/CN >> CC(C)(C=C=N)/C=N/CN  -50 ± 3
FC1(CS)C[NH+]1C1=C[N-]O1 >> C#N.FC1(CS)CN1.[C-]#[O+]  -390 ± 3
FC1(CS)C[NH+]1C1=C[N-]O1 >> FC1(CS)C/[N+]1=C1\C[N-]O1  -62 ± 3
CS/C(S)=N\Cl.CSC#CCF >> CSC(=S)N(Cl)/C(=C/CF)SC  -168 ± 4
CS/C(S)=N\Cl.CSC#CCF >> CS/C=C(\CF)N(Cl)C(=S)SC  -162 ± 4
CS/C(S)=N\Cl.CSC#CCF >> CS[C]C(CF)S/C(=N/Cl)SC  +11 ± 4
CS/C(S)=N\Cl.CSC#CCF >> CSC(=C=CF)N(Cl)C(S)SC  -22 ± 4
COC(Br)=C=CF >> C=[O+][C-](Br)/C=C/F  +101 ± 9
COC(Br)=C=CF >> COC#CC(F)Br  +30 ± 2
COC(Br)=C=CF >> C/C(=C\F)C(=O)Br  -208 ± 2
COC(Br)=C=CF >> C=O.FCC#CBr  +75 ± 2
COC(Br)=C=CF >> COC(F)C#CBr  +4 ± 2
COC(Br)=C=CF >> C.O=C(Br)C#CF  +41 ± 2
COC(Br)=C=CF >> CBr.O=C=C=CF  -11 ± 2